Isomers by computed energy, kcal/mol (gas phase, no zero-point energy; best shapes found; from a machine-learned potential, ±0.6 kcal/mol)

CN1C=CCC[SiH]1[BH2-][SH2+] < CN1CC=CC[SiH]1[BH2-][SH2+] < B[Si@@H]1CC[C@H](S)CN1C < [BH3-][Si@@H]1CC[C@H](S)C[N+]1=C < B[SiH](CCC(=C)S)NC
0.0, 4.4, 6.7, 14.2, 19.1